Calculated reaction path (gas phase, no zero-point energy; from a machine-learned potential, ±0.03 eV)

CCN/C(=N/S)C(C)(C)F → CCN/C(=[NH+]/[S-])C(C)(C)F ([1,2] hydrogen shift)

Reactant (Å):
C 1.44 2.53 0.97
C 0.78 1.45 1.81
N -0.25 0.72 1.10
C 0.05 -0.22 0.16
N 1.28 -0.57 0.01
S 1.74 -1.80 -1.06
C -1.17 -0.79 -0.56
C -1.09 -0.62 -2.07
C -1.44 -2.21 -0.13
F -2.30 -0.04 -0.16
H 0.71 3.28 0.66
H 2.21 3.04 1.55
H 1.90 2.10 0.09
H 1.53 0.72 2.13
H 0.32 1.87 2.70
H -1.18 1.10 1.06
H 3.02 -1.80 -0.66
H -2.04 -0.92 -2.50
H -0.30 -1.22 -2.50
H -0.90 0.43 -2.31
H -0.60 -2.86 -0.36
H -2.33 -2.59 -0.64
H -1.61 -2.24 0.95

Transition state (Å), 1.92 eV above it:
C 1.53 2.46 1.03
C 0.93 1.30 1.81
N -0.15 0.63 1.10
C 0.07 -0.22 0.08
N 1.29 -0.49 -0.28
S 1.78 -1.91 -1.31
C -1.18 -0.76 -0.60
C -1.15 -0.53 -2.10
C -1.45 -2.19 -0.20
F -2.27 0.00 -0.11
H 0.77 3.22 0.83
H 2.33 2.92 1.60
H 1.93 2.11 0.08
H 1.70 0.56 2.02
H 0.52 1.64 2.76
H -1.09 0.97 1.20
H 2.17 -1.33 0.05
H -2.08 -0.87 -2.53
H -0.32 -1.08 -2.55
H -1.02 0.53 -2.31
H -0.63 -2.82 -0.54
H -2.38 -2.52 -0.66
H -1.54 -2.26 0.88

Product (Å), at 0.17 eV:
C 1.68 2.32 1.01
C 0.97 1.23 1.81
N -0.12 0.60 1.09
C 0.04 -0.30 0.10
N 1.22 -0.75 -0.23
S 1.74 -1.92 -1.41
C -1.22 -0.78 -0.59
C -1.23 -0.40 -2.05
C -1.47 -2.25 -0.32
F -2.28 -0.08 0.02
H 0.98 3.12 0.78
H 2.50 2.73 1.59
H 2.07 1.94 0.07
H 1.68 0.46 2.12
H 0.55 1.64 2.72
H -1.06 0.91 1.24
H 1.99 -0.35 0.28
H -2.17 -0.72 -2.49
H -0.40 -0.89 -2.55
H -1.13 0.68 -2.15
H -0.64 -2.84 -0.72
H -2.40 -2.54 -0.81
H -1.56 -2.42 0.75

Changing bonds at start, saddle and product (Å; atoms numbered as listed): S6–H17 1.33, 1.53, 2.32; N5–H17 2.23, 1.26, 1.01